Calculated reactions, lowest barriers found (electronic energies, gas phase; relative to separate molecules; closed-shell steps only; from a machine-learned potential, ±0.8 kcal/mol)

From C#CC(=N)OC.CN1CCO1
  COC(N)=C=CC1CN(C)O1   activation energy 75.9 kcal/mol, ΔE = -16.8 kcal/mol  (addition)